[R]CBr with nitrite (substitution at carbon): computed barriers against R (gas phase, electronic energies; relative to the pair in contact; lowest routes found; ±0.7 kcal/mol)

R = methoxycarbonyl: COC(=O)CBr.O=N[O-] → COC(=O)CON=O.[Br-]

barrier, kcal/mol
CBr.O=N[O-] → CON=O.[Br-]: 9
BrCBr.O=N[O-] → O=NOCBr.[Br-]: 15
N#Cc1ccc(CBr)cc1.O=N[O-] → N#Cc1ccc(CON=O)cc1.[Br-]: 9
NCCBr.O=N[O-] → NCCON=O.[Br-]: 12
COC(=O)CBr.O=N[O-] → COC(=O)CON=O.[Br-]: 11